Easiest reactions found, calculated (electronic energies, gas phase; reactants and products apart; closed-shell steps only)

C=C1CN[C@H](C)[C@H]1C
→ C=C1C[NH2+]C(C)[C-]1C: activation energy 65.8 ± 0.6 kcal/mol; reaction energy 54.3 ± 0.6 kcal/mol  (hydrogen shift)
→ C/C=C(/C)C/N=C/C: activation energy 72.7 ± 0.6 kcal/mol; reaction energy 9.4 ± 0.6 kcal/mol
→ C[C@@H]1[C@@H](C)[C@@]2(C)CN12: activation energy 88.5 ± 0.6 kcal/mol; reaction energy 24.5 ± 0.6 kcal/mol

CC[C@]1(C)N(C)[C@@]1(C)O
→ CCC(C)(NC)C(C)=O: activation energy 36.9 ± 0.6 kcal/mol; reaction energy -19.3 ± 0.6 kcal/mol

Cl[SiH2]c1ccco1.[SiH4]
→ [SiH3]C1([SiH2]Cl)C=CCO1: activation energy 39.1 ± 0.6 kcal/mol; reaction energy -3.5 ± 0.6 kcal/mol  (addition)
→ [SiH3][C@H]1C=C[C@H]([SiH2]Cl)O1: activation energy 40.0 ± 0.6 kcal/mol; reaction energy -1.6 ± 0.6 kcal/mol  (addition)
→ [SiH3]Cl.[SiH3]c1ccco1: activation energy 47.1 ± 0.6 kcal/mol; reaction energy 1.4 ± 0.6 kcal/mol
→ [SiH3]C1CC=C([SiH2]Cl)O1: activation energy 60.7 ± 0.6 kcal/mol; reaction energy -7.5 ± 0.6 kcal/mol  (addition)
→ [SiH3][C@H]1C=CO[C@@H]1[SiH2]Cl: activation energy 69.8 ± 0.6 kcal/mol; reaction energy -5.8 ± 0.6 kcal/mol  (addition)

OCC[SiH2]Cl.c1c[nH]cn1
→ OCC[Si@H](Cl)[C@H]1N=CCN1: activation energy 40.6 ± 0.7 kcal/mol; reaction energy 0.3 ± 0.7 kcal/mol  (addition)
→ OCC[SiH](Cl)n1ccnc1.[H][H]: activation energy 55.5 ± 0.7 kcal/mol; reaction energy -11.1 ± 0.7 kcal/mol
→ Cl[SiH2]CCOC1CN=CN1: activation energy 56.0 ± 0.8 kcal/mol; reaction energy 0.3 ± 0.7 kcal/mol  (addition)
→ Cl[SiH2]CCOC1CNC=N1: activation energy 58.3 ± 0.7 kcal/mol; reaction energy 1.7 ± 0.7 kcal/mol  (addition)
→ OC[C@H]([SiH2]Cl)[C@H]1C=NCN1: activation energy 64.0 ± 0.7 kcal/mol; reaction energy 5.4 ± 0.7 kcal/mol  (addition)
→ OCC[SiH](Cl)[NH+]1[CH-]N=CC1: activation energy 64.6 ± 0.7 kcal/mol; reaction energy 39.5 ± 0.7 kcal/mol  (addition)
→ OC[C@H]([SiH2]Cl)[C@@H]1N=CCN1: activation energy 65.2 ± 0.7 kcal/mol; reaction energy 5.2 ± 0.7 kcal/mol  (addition)
→ OC[C@H]([SiH2]Cl)[C@H]1CN=CN1: activation energy 83.4 ± 0.7 kcal/mol; reaction energy -1.1 ± 0.7 kcal/mol  (addition)

C=N[C@]1(CC)CC[C@H]1O
→ C=NC(CC)CCC=O: activation energy 77.5 ± 0.6 kcal/mol; reaction energy -8.8 ± 0.6 kcal/mol
→ C=NC(C)(CC)C(=C)O: activation energy 92.4 ± 2.1 kcal/mol; reaction energy -2.2 ± 0.6 kcal/mol

CCC(=O)C(O)(F)S
→ CC[C@]1(O)S[C@]1(O)F: activation energy 29.9 ± 0.6 kcal/mol; reaction energy 9.1 ± 0.6 kcal/mol
→ CCC(=O)C(O)=S.F: activation energy 36.9 ± 0.6 kcal/mol; reaction energy 2.1 ± 0.6 kcal/mol  (loss of hydrogen fluoride)
→ CCC(=O)C(=O)S.F: activation energy 37.5 ± 0.6 kcal/mol; reaction energy 0.6 ± 0.6 kcal/mol  (loss of hydrogen fluoride)
→ CCC(=O)C(F)=S.O: activation energy 37.6 ± 0.6 kcal/mol; reaction energy 16.1 ± 0.6 kcal/mol  (loss of water)
→ CC[C@]1(O)O[C@@]1(F)S: activation energy 40.0 ± 0.6 kcal/mol; reaction energy 19.5 ± 0.6 kcal/mol
→ CCC(=O)C(=O)F.S: activation energy 47.5 ± 0.6 kcal/mol; reaction energy 6.7 ± 0.6 kcal/mol  (loss of hydrogen sulfide)